Calculated barriers (gas phase, no zero-point energy; relative to separate molecules; closed-shell steps only; machine-learned potential)

**C=C1COC1F.O/C=C\C1=CC1**

| product | barrier (kJ/mol) | kind |
|---|---|---|
| O=C[C@H](C[C@H]1CO[C@H]1F)C1=CC1 | 129 ± 4 | addition |

---

**COC(=O)CC=C=O.NN**

| product | barrier (kJ/mol) | kind |
|---|---|---|
| CO.NNC(=O)CC=C=O | 167 ± 3 |  |

---

**NCC(=O)C(=O)CF**

| product | barrier (kJ/mol) | kind |
|---|---|---|
| [NH2+]=C/C([O-])=C(\O)CF | 220 ± 2 | [1,4] hydrogen shift |
| C=N.O=C=C(O)CF | 231 ± 2 |  |
| O=CCNC(=O)CF | 311 ± 3 |  |
| N/C=C(\O)C(=O)CF | 339 ± 2 | [1,3] hydrogen shift |

---

**C=C/C=C\OC.CC(=C=O)C#N**

| product | barrier (kJ/mol) | kind |
|---|---|---|
| CO[C@H]1C=CC[C@@](C)(C#N)C1=O | 135 ± 4 | [4+2] cycloaddition |

---

**C=CC(=O)C(=O)C(C)(C)C**

| product | barrier (kJ/mol) | kind |
|---|---|---|
| C=C=C(O)C(=O)C(C)(C)C | 308 ± 2 | [1,3] hydrogen shift |
| CC(C)(C)C(=O)CC=C=O | 322 ± 9 | [1,3] shift of a group |

---

**CBC.O=C=CCC(=O)O**

| product | barrier (kJ/mol) | kind |
|---|---|---|
| CB(C)OC1=CCC(=O)O1.[H][H] | 69 ± 3 |  |
| C.CBOC(=O)CC=C=O | 113 ± 3 |  |
| CBO.CC(=O)CC=C=O | 153 ± 3 |  |
| CB(C)OC1=CCC(O)O1 | 154 ± 3 |  |

---

**CC(=O)OCC=C=O.NO**

| product | barrier (kJ/mol) | kind |
|---|---|---|
| CC(O)(ON)OCC=C=O | 168 ± 3 | addition |
| CC(=O)OCCC(=O)NO | 171 ± 3 | addition |

---

**C/N=C(C#N)\C(O)=C/F**

| product | barrier (kJ/mol) | kind |
|---|---|---|
| C=N/C(C#N)=C(/O)CF | 143 ± 3 | [1,5] hydrogen shift |
| C/N=C1/C(=N)O/C1=C/F | 267 ± 3 |  |
| CN=C=C=N.O=C=CF | 291 ± 3 |  |